Isomers by computed energy, kcal/mol (electronic energies, gas phase; best shapes found)

CSC(C=O)SC(C)=O < CSC(C=O)OC(C)=S < C=C1O[C@H](SC)[C@@H](O)S1 < CSC1=COC(C)(S)O1
0.0, 13.5 ± 0.6, 13.9 ± 0.7, 18.6 ± 0.7

---

CN(C=O)C(N)(O)F < COC(F)/N=C(\N)O < CO/C=N/C(N)(O)F
0.0, 12.4 ± 0.6, 16.6 ± 0.6

---

CS[C@]1(C)CO[C@@](N)(F)O1 < CSC(N)(F)OCC(C)=O < CSC(C)(O)COC(=N)F < C=C(COC(N)(O)F)SC < CSC(C)(CO)OC(=N)F
0.0, 10.0 ± 0.7, 11.0 ± 0.7, 11.5 ± 0.7, 13.1 ± 0.7

---

C=C(C=S)C=C=O < O=C=CC1=CSC1 < O=C1C=C=CSC1 < O=C1C=C2CSC12 < OC#CC1=CSC1
0.0, 6.4 ± 0.5, 19.8 ± 0.5, 26.6 ± 0.5, 36.1 ± 0.5

---

C=C/C(N)=C/OC < COC1CC=C1N < COCCC=C=N
0.0, 9.0 ± 0.5, 11.0 ± 0.5

---

COC1=CC(C)N=CC1=O < C/C=N/C=C\C(=C=O)OC < COC(=C=O)[C@H]1C=N[C@H]1C
0.0, 31.1 ± 0.7, 43.7 ± 0.7

---

CC(=N)/C=C(/F)C(C)C < CC(N)=C=C(F)C(C)C < C=C([NH3+])/[C-]=C(/F)C(C)C
0.0, 17.5 ± 0.6, 72.2 ± 0.6

---

CC/C(C)=C(\Cl)C=C=O < CC1(/C(Cl)=C/C=O)CC1 < CC1(C(Cl)=C=CO)CC1 < O/C=C/C1(Cl)CC12CC2
0.0, 7.0 ± 0.6, 31.5 ± 0.6, 33.4 ± 0.6

---

C=C1CN(C)C(C)C1=C < C#C[C@H]1CCN(C)[C@@H]1C < C#CC(=C)C(C)N(C)C < C#C[C@]1(C)C[C@H]1N(C)C < C=C1/C(=C/C)C1N(C)C
0.0, 14.4 ± 0.6, 33.4 ± 0.6, 37.9 ± 0.6, 46.0 ± 0.6

---

FC1=C(F)CC(N=S)=C1 < FC1=CC(N=S)C=C1F < FC1=C(F)C(N=S)C=C1 < FC1=C(F)[C@H]2SN3[C@H]2[C@H]13
0.0, 10.0 ± 2.1, 13.7 ± 2.1, 20.7 ± 2.1